Calculated reactions (gas phase, electronic energies; reactants and products apart; ±2 kJ/mol)

CC(C)(C)[CH:1]=[O:2].[N+](#[CH:3])[O-:4] → CC(C)(C)[CH:1]1[O:2][CH:3]=N[O:4]1 ([3+2] cycloaddition): formed C1–O4, O2–C3; barrier 58 kJ/mol   ΔE -155 kJ/mol

CC(C)(C)[CH:1]=[O:2].[N+](#[CH:3])[O-:4] → CC(C)(C)[CH:1]1[O:2][O:4]N=[CH:3]1 ([3+2] cycloaddition): formed C1–C3, O2–O4; barrier 119 kJ/mol   ΔE 58 kJ/mol

CC(C)(C=O)[CH3:1].[N+](#[CH:2])[O-:3] → CC(C)(C=O)[CH2:1]/[CH:2]=N\[OH:3] (addition): broken C1–H4; formed C1–C2, H4–O3; barrier 195 kJ/mol   ΔE -140 kJ/mol

C#[N+:3][O-:4].C[C:2](C)(C)[CH:1]=O → C#[N:3].C[C:2](C)(C)[O:4][CH:1]=O (exchange): broken C1–C2, N3–O4; formed C1–O4, C2–O4; barrier 255 kJ/mol   ΔE -259 kJ/mol

O=CC[CH:1]=[CH2:2].[N+](#[CH:3])[O-:4] → O=CC[CH:1]1[CH2:2][O:4]N=[CH:3]1 ([3+2] cycloaddition): formed C1–C3, C2–O4; barrier 60 kJ/mol   ΔE -190 kJ/mol

C=CC[CH:1]=[O:2].[N+](#[CH:3])[O-:4] → C=CC[CH:1]1[O:2][CH:3]=N[O:4]1 ([3+2] cycloaddition): formed C1–O4, O2–C3; barrier 61 kJ/mol   ΔE -155 kJ/mol

O=CC[CH:1]=[CH2:2].[O-][N+]#[CH:3] → O=CC[CH2:1][CH2:2][C:3]#[N+][O-] (addition): broken C3–H4; formed C1–H4, C2–C3; barrier 277 kJ/mol   ΔE -123 kJ/mol

O=C[C:1]#[N:2].[N+](#[CH:3])[O-:4] → O=C[c:1]1[n:2][cH:3]n[o:4]1 ([3+2] cycloaddition): formed C1–O4, N2–C3; barrier 49 kJ/mol   ΔE -238 kJ/mol

N#C[CH:1]=[O:2].[N+](#[CH:3])[O-:4] → N#C[CH:1]1[O:2][CH:3]=N[O:4]1 ([3+2] cycloaddition): formed C1–O4, O2–C3; barrier 49 kJ/mol   ΔE -148 kJ/mol

N#C[CH:1]=O.[N+](#[CH:2])[O-:3] → N#C[C:1](=O)/[CH:2]=N\[OH:3] (addition): broken C1–H4; formed C1–C2, H4–O3; barrier 140 kJ/mol   ΔE -141 kJ/mol

Cl[CH:1]=[O:2].[N+](#[CH:3])[O-:4] → Cl[CH:1]1[O:2][CH:3]=N[O:4]1 ([3+2] cycloaddition): formed C1–O4, O2–C3; barrier 74 kJ/mol   ΔE -131 kJ/mol

O=[CH:1][Cl:2].[N+](#[CH:3])[O-:4] → O=[CH:1][O:4]/N=[CH:3]\[Cl:2] (two become one): broken C1–Cl2; formed C1–O4, Cl2–C3; barrier 105 kJ/mol   ΔE -133 kJ/mol

O=[CH:1][Cl:2].[N+](#[CH:3])[O-:4] → N(=[CH:3]/[Cl:2])/[OH:4].[O+]#[C-:1] (exchange): broken C1–Cl2, C1–H5; formed Cl2–C3, H5–O4; barrier 109 kJ/mol   ΔE -114 kJ/mol

O=[CH:1]Cl.[N+](#[CH:2])[O-:3] → O=[C:1](Cl)/[CH:2]=N\[OH:3] (addition): broken C1–H4; formed C1–C2, H4–O3; barrier 144 kJ/mol   ΔE -129 kJ/mol

O=CCl.[N+](#[CH:1])[O-:2] → O=CCl.[N+](#[C-:1])[OH:2] (hydrogen shift, carried by another molecule): broken C1–H3; formed O2–H3; barrier 225 kJ/mol   ΔE 61 kJ/mol